Calculated reaction path (gas phase, electronic energies; machine-learned potential, ±0.6 kcal/mol)

N#CC1=CNSN1CO → N#CC(/C=[NH+]/[S-])=N\CO (ring opening)

Reactant (Å):
N -0.88 2.86 1.00
C -0.72 1.72 0.87
C -0.50 0.33 0.68
C -0.83 -0.63 1.56
N -0.57 -1.95 1.10
S 0.52 -1.78 -0.21
N -0.00 -0.13 -0.57
C 1.14 0.62 -1.10
O 1.53 0.07 -2.32
H -1.31 -0.47 2.51
H -1.44 -2.39 0.79
H 0.82 1.66 -1.19
H 2.00 0.55 -0.44
H 0.79 0.15 -2.93

Transition state (Å), 38.7 kcal/mol above it:
N -0.23 2.74 1.48
C -0.31 1.63 1.16
C -0.40 0.27 0.70
C -0.70 -0.74 1.58
N -0.62 -2.04 1.02
S 0.90 -2.36 0.45
N -0.00 -0.11 -0.54
C 0.70 0.88 -1.32
O 1.18 0.32 -2.50
H -0.71 -0.62 2.66
H -1.30 -2.16 0.27
H 0.01 1.70 -1.51
H 1.57 1.28 -0.79
H 0.47 -0.17 -2.91

Product (Å), at -2.0 kcal/mol:
N 0.12 2.53 1.80
C 0.14 1.48 1.30
C 0.15 0.19 0.63
C 0.43 -0.96 1.46
N 0.46 -2.14 0.89
S 0.75 -3.62 1.55
N -0.09 0.06 -0.62
C -0.39 1.23 -1.42
O -0.07 1.00 -2.76
H 0.61 -0.88 2.52
H 0.27 -2.10 -0.11
H -1.45 1.46 -1.29
H 0.20 2.10 -1.11
H -0.59 0.26 -3.07

Bond lengths, start to saddle to product (Å; atoms in order): S6–N7 1.77, 2.62, 4.36


CB(C#CS)CC(C)C → CB(C=C=S)CC(C)C

Reactant (Å):
C -1.58 1.69 -0.07
B -1.25 0.17 0.10
C -2.15 -0.68 0.98
C -2.85 -1.39 1.69
S -3.91 -2.23 2.68
C -0.03 -0.50 -0.62
C 1.25 0.35 -0.69
C 1.82 0.56 0.70
C 2.29 -0.29 -1.60
H -0.95 2.25 0.63
H -1.31 2.06 -1.06
H -2.61 1.96 0.15
H -3.28 -3.41 2.63
H -0.38 -0.69 -1.65
H 0.22 -1.48 -0.21
H 0.99 1.33 -1.11
H 2.07 -0.40 1.16
H 1.12 1.07 1.36
H 2.74 1.16 0.67
H 3.19 0.31 -1.66
H 1.90 -0.43 -2.61
H 2.57 -1.27 -1.21

Transition state (Å), 42.0 kcal/mol above it:
C -1.51 1.78 -0.18
B -1.30 0.25 0.10
C -2.27 -0.48 0.99
C -3.00 -1.20 1.73
S -4.02 -2.09 2.72
C -0.10 -0.55 -0.55
C 1.23 0.21 -0.62
C 1.79 0.43 0.78
C 2.24 -0.54 -1.48
H -0.83 2.34 0.47
H -1.24 2.04 -1.20
H -2.52 2.13 0.03
H -2.59 -2.31 1.83
H -0.44 -0.76 -1.57
H 0.06 -1.52 -0.08
H 1.05 1.19 -1.08
H 1.98 -0.53 1.27
H 1.09 0.99 1.41
H 2.73 0.98 0.75
H 3.19 -0.01 -1.53
H 1.87 -0.68 -2.49
H 2.44 -1.53 -1.06

Product (Å), at -14.3 kcal/mol:
C -1.74 1.27 0.13
B -1.26 -0.23 0.20
C -2.04 -1.28 1.02
C -3.14 -0.95 1.67
S -4.42 -0.49 2.41
C 0.02 -0.70 -0.58
C 1.20 0.28 -0.60
C 1.78 0.43 0.81
C 2.28 -0.16 -1.57
H -1.09 1.88 0.78
H -1.63 1.68 -0.87
H -2.76 1.43 0.47
H -1.70 -2.31 1.10
H -0.32 -0.84 -1.62
H 0.37 -1.68 -0.25
H 0.83 1.26 -0.92
H 2.14 -0.53 1.17
H 1.03 0.79 1.52
H 2.62 1.13 0.82
H 3.10 0.56 -1.61
H 1.88 -0.28 -2.58
H 2.70 -1.13 -1.26

Changing bonds at start, saddle and product (Å; atoms numbered as listed): S5–H13 1.34, 1.71, 3.52; C3–H13 3.38, 2.04, 1.08


C[C@@]1([SiH3])OC[C@]1(C)O → C/C(O)=C(\C)CO[SiH3]

Reactant (Å):
C -0.45 -1.52 -1.34
C -0.07 -0.13 -0.91
O -0.98 0.75 -1.53
C 1.43 0.19 -1.04
O 1.62 0.05 0.38
C 0.17 0.06 0.62
C -0.23 -1.04 1.58
Si -0.29 1.77 1.29
H 0.25 -2.26 -0.94
H -1.45 -1.77 -1.01
H -0.42 -1.57 -2.43
H -0.63 1.64 -1.47
H 2.04 -0.50 -1.60
H 1.62 1.22 -1.37
H 0.12 -2.01 1.24
H -1.32 -1.07 1.68
H 0.19 -0.85 2.57
H 0.43 1.97 2.56
H -1.74 1.90 1.51
H 0.14 2.81 0.32

Transition state (Å), 48.9 kcal/mol above it:
C -0.48 -1.37 -1.65
C -0.26 -0.11 -0.87
O -0.81 0.95 -1.60
C 1.35 0.15 -0.61
O 1.58 1.06 0.43
C -0.35 -0.03 0.57
C -0.32 -1.23 1.41
Si 0.12 1.71 1.31
H -0.04 -2.24 -1.17
H -1.55 -1.54 -1.78
H -0.04 -1.26 -2.64
H -0.73 1.77 -1.09
H 1.82 -0.81 -0.42
H 1.67 0.53 -1.59
H 0.04 -2.13 0.92
H -1.38 -1.38 1.64
H 0.19 -1.06 2.36
H 1.03 2.12 2.40
H -1.18 1.75 2.12
H -0.24 2.79 0.34

Product (Å), at -36.2 kcal/mol:
C -1.73 -0.63 -1.68
C -0.45 -0.09 -1.13
O -0.14 1.09 -1.74
C 1.61 0.07 0.21
O 1.43 1.47 0.48
C 0.33 -0.63 -0.17
C 0.05 -1.92 0.54
Si 0.37 1.94 1.65
H -1.99 -1.60 -1.25
H -2.53 0.07 -1.49
H -1.63 -0.74 -2.76
H 0.55 1.53 -1.24
H 2.05 -0.41 1.08
H 2.34 0.02 -0.60
H 0.83 -2.66 0.34
H -0.90 -2.37 0.24
H 0.02 -1.77 1.62
H 0.80 3.29 2.07
H 0.43 1.00 2.78
H -1.02 2.00 1.15

Bond lengths, start to saddle to product (Å; atoms in order): C2–C4 1.53, 1.64, 2.46; O5–C6 1.47, 2.22, 2.46; C6–Si8 1.90, 1.95, 3.16; C4–C6 2.08, 2.08, 1.51; O5–Si8 2.73, 1.82, 1.65